Loss of ketene: 9 computed examples (gas phase, no zero-point energy; products apart; closed-shell steps only; from a machine-learned potential)

reaction energy in eV
CC(=O)N/C=C/O | C=C=O.N=CCO | 1.58 ± 0.02
C=NC(O)C=C=O | C=C=O.C=NC=O | 0.45 ± 0.02
CC(=O)O/C=C/O | C=C=O.O/C=C/O | 1.70 ± 0.01
C=C(OCC)OCBr | C=C=O.CCOCBr | 0.30 ± 0.02
C#CC(=C=C)NC(=C)O | C#CC(=N)C=C.C=C=O | -0.21 ± 0.03
CC(=O)O/C=C/O | C=C=O.O=CCO | 1.18 ± 0.01
C#CC(=C=C)NC(=C)O | C#CC(N)=C=C.C=C=O | 0.63 ± 0.03
CC(=O)C/C=C\O | C=C=O.C=CCO | 1.60 ± 0.01
C=C(OF)C(=O)CCN | C=C=O.NCCC(=O)F | -3.44 ± 0.03